Calculated reaction energies (electronic energies, gas phase; reactants and products apart; closed-shell steps only)

product, reaction energy (kcal/mol)

Reactions of C#CC1(BCCl)CNC=N1
C=C1N2C=NCC12BCCl	3 ± 1
Reactions of BO.CC/C=C/CCl
CCCC(BO)CCl	-32 ± 1  (addition)
CCC(BO)CCCl	-31 ± 1  (addition)
BOC(CCl)CCC	-16 ± 1  (addition)
Reactions of C#CCC1CCCCC1(C)C
C=C1C[C@H]2CCCC[C@]2(C)C1	-28 ± 1
C#C/C=C/CCCCC(C)C	20 ± 1
Reactions of N/N=C1\CC(=S)CO1
C=C([S-])CC(=O)N=[NH2+]	27 ± 2  (ring opening)
[NH2+]=NC1CC([S-])=CO1	33 ± 2  (hydrogen shift)
Reactions of COC1CCN1.O=c1[nH]cno1
COC1CCN1C(=O)N/C=N\O	-6 ± 1
CO[C@H]1CCN1[C@H]1NOC(=O)N1	-5 ± 1  (addition)
Reactions of C/C(O)=N/C(O)/C(C)=N\S
CC(=O)/N=C/C(C)=N\S.O	9 ± 1  (loss of water)
C/C=N/S.CC(=O)/N=C/O	9 ± 1
C=C(NS)C(O)/N=C(/C)O	4 ± 1  ([1,3] hydrogen shift)
C=C=NS.CC(O)/N=C\O	39 ± 1
Reactions of CS.CS(=O)(=O)/C=C/CCl
CSC(C=S(C)(=O)O)CCl	17 ± 1  (addition)
CSC(CCCl)S(C)(=O)=O	-26 ± 1  (addition)
CS(=O)(O)=CC(CS)CCl	19 ± 1  (addition)
C.CSS(=O)(=O)/C=C/CCl	-4 ± 1
Reactions of C=C(N)/C=C\F.N#CC1=C=C[C]O1
N=C(/C=C\F)CC(=N)C1=C=C[C]O1	-16 ± 2  (addition)
NC1=CC(F)C(C2=C=C[C]O2)=NC1	-30 ± 2  ([4+2] cycloaddition)